Isomers, calculated energies in kcal/mol (electronic energies, gas phase; best shapes found; from a machine-learned potential, ±0.6 kcal/mol)

isomer,energy
CC1CC=NC(=O)N1,0.0
CC1C=CN=C(O)N1,4.8
CC(=N)CCN=C=O,5.8
CC1CC=NC(O)=N1,9.4
CC(CC=N)N=C=O,11.4
CC(N)/C=C\N=C=O,13.9
C=CC/C=N\C(=N)O,28.2

isomer,energy
C[C@@H]1[C@H](F)CO[C@H]1O,0.0
C[C@@H]1[C@@H](O)OC[C@H]1F,1.2
C[C@@H]1OC[C@@H](F)[C@@H]1O,6.3
C[C@H](O)[C@H]1OC[C@H]1F,24.2